Computed reactions, easiest found (gas phase, no zero-point energy; reactants and products apart; closed-shell steps only; from a machine-learned potential)

# C[C@H](C[C@@H](C)Cl)N(C)C

| product | barrier (kcal/mol) | reaction energy (kcal/mol) |
|---|---|---|
| C/C=C/C(C)N(C)C.Cl | 58.5 ± 0.6 | 20.0 ± 0.6 |
| C=CCC(C)N(C)C.Cl | 59.6 ± 0.6 | 23.0 ± 0.6 |
| CC(Cl)CCCN(C)C | 117.2 ± 0.7 | 0.8 ± 0.6 |

* * *

# C/N=C/P(C)C.c1c[nH]cn1

| product | barrier (kcal/mol) | reaction energy (kcal/mol) |
|---|---|---|
| CN1[C@@H]2N=C[C@@H](N2)[C@@H]1P(C)C | 34.2 ± 0.8 | 6.9 ± 0.8 |
| C=N[C@@H]([C@H]1CNC=N1)P(C)C | 45.5 ± 0.8 | 0.2 ± 0.8 |
| C=N[C@@H]([C@H]1CN=CN1)P(C)C | 45.8 ± 0.8 | -2.6 ± 0.8 |
| C/N=C(\C1N=CCN1)P(C)C | 61.7 ± 0.8 | 4.9 ± 0.8 |
| C=NC.CP(C)n1ccnc1 | 80.9 ± 0.8 | -3.6 ± 0.8 |

* * *

# CSC/N=C/c1ccc(Cl)cc1

| product | barrier (kcal/mol) | reaction energy (kcal/mol) |
|---|---|---|
| C=NCc1ccc(Cl)cc1.C=S | 47.4 ± 0.8 | 34.1 ± 0.8 |
| C=NC(SC)c1ccc(Cl)cc1 | 60.2 ± 2.2 | 6.0 ± 0.8 |

* * *

# C/N=C/C(C)=O.O=CO

| product | barrier (kcal/mol) | reaction energy (kcal/mol) |
|---|---|---|
| CNC(OC=O)C(C)=O | 10.6 ± 0.7 | -11.1 ± 0.6 |
| C=NC(C(C)=O)C(O)O | 42.1 ± 0.6 | 0.4 ± 0.6 |
| C=NC(OCO)C(C)=O | 53.1 ± 0.6 | 11.7 ± 0.6 |
| CC(=O)C(O)N(C)C=O | 56.2 ± 0.6 | -16.6 ± 0.6 |

* * *

# O=[N+]([O-])NCCCCBr

| product | barrier (kcal/mol) | reaction energy (kcal/mol) |
|---|---|---|
| [O-]/[N+](O)=N\CCCCBr | 39.2 ± 0.6 | 7.6 ± 0.6 |
| N=CCCCBr.O=NO | 53.3 ± 0.7 | 2.1 ± 0.6 |
| C=CCCBr.N=[N+]([O-])O | 58.9 ± 0.7 | 30.3 ± 0.7 |
| N=[N+]([O-])OCCCCBr | 72.5 ± 0.6 | 14.4 ± 0.6 |

* * *

# C#CN(C)C(N)S

| product | barrier (kcal/mol) | reaction energy (kcal/mol) |
|---|---|---|
| C=C=NC.NC=S | 25.8 ± 0.6 | -10.9 ± 0.5 |
| C#CN(C)C=N.S | 31.4 ± 0.5 | 7.4 ± 0.5 |
| C#CNC.NC=S | 34.6 ± 0.5 | 4.9 ± 0.5 |
| C=C=NC.N=CS | 37.6 ± 0.5 | 0.1 ± 0.5 |